Calculated barriers (gas phase, no zero-point energy; ±0.7 kcal/mol)

product, barrier (kcal/mol)

# C[C@@H](F)C[C@@]1(O)CCCO1
CC(F)CC(=O)CCCO	41.9
C=CCC1(O)CCCO1.F	60.8  (loss of hydrogen fluoride)
CC(F)CC1=CCCO1.O	63.2  (loss of water)
CC(F)/C=C(/O)CCCO	68.8
CC(F)C/C(O)=C/CCO	78.2
CCCOC(=O)CC(C)F	82.0
CC(C)F.O=C1CCCO1	85.2
CCCO/C(O)=C\C(C)F	110.1

# C=C(NN)/C(=C/S)C(=N)O
CC(=[NH+]\N)/C(=C/S)C(=N)[O-]	24.9  ([1,5] hydrogen shift)
C=C(NN)C(=C=N)C=S.O	41.6  (loss of water)

# C=CC(F)N(/C=C\F)C(C)=O
CC(=O)/N=C/C(F)C/C=C/F	48.4  ([3,3] sigmatropic shift)

# C=C(N)N(N)[C@@H](Cl)[C@H](C)C=O
C/C(C=O)=C\Cl.C/C(N)=N\N	42.2
C=C(N)N(N)C(Cl)/C(C)=C/O	73.5  ([1,3] hydrogen shift)
C=C(N)N(N)/C(Cl)=C/C.C=O	79.7  (loss of formaldehyde)
C=C(N)N(NC=O)C(Cl)CC	94.7

# C[C@@H]1C(=O)C[C@@H]1/C=C/F
C/C=C1/CC=CC(F)O1	35.7  ([3,3] sigmatropic shift)
C/C=C\C=C\F.C=C=O	45.8  (retro-[2+2] cycloaddition)
C=C/C=C/F.CC=C=O	48.3  (retro-[2+2] cycloaddition)
C=CC(=O)C/C=C/CF	48.4
C=CC(/C=C/F)CC=O	78.3
C[C@@H]1[C@H](C=O)[C@@H]1/C=C/F	79.3

# CCC(Cl)NCN
CC/C=[NH+]/CN.[Cl-]	18.3  (dissociation)
CC/C=[NH+]\CN.[Cl-]	23.2  (dissociation)
CC/C=N/C[NH3+].[Cl-]	41.1  (loss of chloride)
CC(Cl)CNCN	61.0
C=N.CCC(N)Cl	70.8

# C=C(C=O)C(=S)OC=O
O=COCC(=C=S)C=O	27.4  ([3,3] sigmatropic shift)
O=COC1=C(C=O)CS1	28.4  (ring closure (ring of 4))
CC(=C=S)C=O.O=C=O	52.1  (loss of carbon dioxide)
S=C1OC2OC=C1CO2	60.8

# CN[C@@]1(C)C[C@H]1F
C/N=C(\C)C(C)F	43.8